Loss of hydrogen chloride, calculated (electronic energies, gas phase; products apart; closed-shell steps only; machine-learned potential, ±0.6 kcal/mol)

(barrier, reaction energy; kcal/mol)
- CCC1(Cl)CSN1 → CCC1=NSC1.Cl: 24, 8
- C=C([C@@H](N)Cl)[C@H]1CO1 → C=C(C=N)C1CO1.Cl: 27, 14
- CC1(Cl)C=CCCO1 → C=C1C=CCCO1.Cl: 33, 19
- CC=C=CCC(C)(O)Cl → CC=C=CCC(C)=O.Cl: 34, 11
- CCCC(O)(Cl)CSC(C)C → CCCC(=O)CSC(C)C.Cl: 35, 10
- CN1CC1(Cl)C(O)=C=CCl → C#CC(=O)C1(Cl)CN1C.Cl: 36, 11
- C[SiH2]C(C)(Cl)/C=N/N → C[SiH2]/C(C)=C\N=N.Cl: 40, 19
- NC1=C(O)OC1Cl → Cl.NC1=COC1=O: 46, 0
- FC1=NOCC1Cl → Cl.Fc1ccon1: 50, -6
- C[SiH2]/C(=C\Br)C(Cl)CCP → C[SiH2]C(=C\Br)/C=C/CP.Cl: 53, 15
- CC(Cl)CC(=O)NC=N → C=CCC(=O)NC=N.Cl: 56, 21
- C=C1CNC/C(=C(\C)Cl)C1 → C=C=C1CNCC(=C)C1.Cl: 66, 35